Calculated reaction energies (gas phase, electronic energies; reactants and products apart; closed-shell steps only)

# C[C@H]1CO[C@H]1C=O

| product | reaction energy (kJ/mol) |
|---|---|
| C=CCO/C=C\O | 31 ± 1 |
| C=CCO/C=C/O | 48 ± 1 |
| C/C=C\C=O.C=O | 31 ± 1 |
| C=CC.O=CC=O | 39 ± 1 |
| CC1CO/C1=C/O | 34 ± 1 |
| C[C@@H](C=O)[C@H]1CO1 | 3 ± 1 |

# C=C(/N=C(\C)[SiH2]C)OC=N

| product | reaction energy (kJ/mol) |
|---|---|
| C#N.C[SiH2]/C(C)=N/C(C)=O | -41 ± 3 |
| C[SiH2]C1(C)CC(OC=N)=N1 | -13 ± 3 |
| C#C/N=C(\C)[SiH2]C.NC=O | 78 ± 3 |
| C=C(/N=C(/C)OC=N)[SiH2]C | -35 ± 3 |
| CC1N=C(OC=N)CC[SiH2]1 | -81 ± 3 |

# CC[C@]1(C)O[C@H](Br)S[C@H](O)O1

| product | reaction energy (kJ/mol) |
|---|---|
| CCC(C)=O.O=CSC(O)Br | 16 ± 3 |
| CC[C@@](C)(OC=O)O[C@@H](S)Br | -20 ± 3 |
| CCC(C)=O.O=CBr.OC=S | 61 ± 3 |
| CC[C@@](C)(O)O[C@H](Br)SC=O | -10 ± 3 |

# CC#CPC.N=CP1NC1=O

| product | reaction energy (kJ/mol) |
|---|---|
| CC#C[PH]1(C)C(=O)NP1C=N | -78 ± 4 |
| C=C=C(PC)C(N)P1=[NH+]C=1[O-] | -75 ± 3 |
| C/C=C(/OC1=NP1C=N)PC | -63 ± 3 |
| CP=C=C(C)C1(O)NP1C=N | -74 ± 3 |
| CP/C=C(\C)[N+]1=P(C=N)=C1[O-] | -141 ± 3 |

# CO/C(C)=C(/C)C(C)C

| product | reaction energy (kJ/mol) |
|---|---|
| C=C=C(C)C(C)C.CO | 118 ± 2 |
| C=C=C(C)OC.CCC | 143 ± 2 |
| CCC/C(C)=C(/C)OC | 0 ± 2 |

# O=[N+]([O-])O/C=C/C=C1\C=CC=[O+]1

| product | reaction energy (kJ/mol) |
|---|---|
| O=[N+]([O-])O[C@H]1C=CC2=[O+]C=C[C@H]21 | 72 ± 4 |

# CCCOC1=C(C)OCC1

| product | reaction energy (kJ/mol) |
|---|---|
| C=CC.CC1OCCC1=O | 13 ± 2 |
| C=C=C(CCO)OCCC | 91 ± 2 |
| CCCOC1=C(C)[OH+]C[CH-]1 | 298 ± 2 |

# C1CC2(CN2)N1.N=C(S)/C=C\N

| product | reaction energy (kJ/mol) |
|---|---|
| N=C(S)[C@H](CN)N1CC[C@@]12CN2 | -33 ± 4 |